Computed reactions, easiest found (electronic energies, gas phase; relative to the pair in contact; products in contact; from a machine-learned potential, ±0.6 kcal/mol)

reactant: COCC1=CC1.[CH2-]C#N
product: COCC1(CC#N)[CH-]C1
barrier: 9.0 kcal/mol
reaction energy: -20.3 kcal/mol

reactant: COCC1=CC1.[CH2-]C#N
product: CC#N.COCC1=[C-]C1
barrier: 11.9 kcal/mol
reaction energy: 3.8 kcal/mol

reactant: COCC1=CC1.[CH2-]C#N
product: CC#N.CO[CH-]C1=CC1
barrier: 14.5 kcal/mol
reaction energy: 0.8 kcal/mol

reactant: COCC1=CC1.[CH2-]C#N
product: COC/[C-]=C/CCC#N
barrier: 29.1 kcal/mol
reaction energy: -31.6 kcal/mol

reactant: COCC1=CC1.[CH2-]C#N
product: CC#N.COCC1=C[CH-]1
barrier: 33.1 kcal/mol
reaction energy: 32.4 kcal/mol

reactant: COCC1=CC1.[CH2-]C#N
product: [CH2-]/C=C(/CC#N)COC
barrier: 33.2 kcal/mol
reaction energy: -46.9 kcal/mol

reactant: COCC1=CC1.[CH2-]C#N
product: [CH-]=C(CCC#N)COC
barrier: 34.3 kcal/mol
reaction energy: -26.9 kcal/mol

reactant: C=C[O-].CSC1=CC1
product: C=COC1C[C-]1SC
barrier: 8.6 kcal/mol
reaction energy: -1.0 kcal/mol

reactant: C=C[O-].CSC1=CC1
product: C=COC/C=[C-]/SC
barrier: 24.4 kcal/mol
reaction energy: -10.7 kcal/mol

reactant: C=C[O-].CSC1=CC1
product: [CH-]=C(COC=C)SC
barrier: 27.7 kcal/mol
reaction energy: -3.6 kcal/mol